Isomers by computed energy, kcal/mol (gas phase, electronic energies; best shapes found; machine-learned potential, ±0.5 kcal/mol)

C=CC(=O)/C(Cl)=N/C < CN/C(Cl)=C\C=C=O < CNC1(Cl)C=CC1=O
0.0, 7.9, 10.4

---

C=C1CNC1(S)Br < C=C1C[NH2+]C1([S-])Br < C[C@@]12CN1[C@@]2(S)Br
0.0, 12.8, 17.3